Calculated reaction path (gas phase, no zero-point energy; machine-learned potential, ±0.7 kcal/mol)

CC1=C2C=NC(=O)C(O1)O2 → C[C@]12OC3=NC=C1O[C@@H]3O2 (ring closure (ring of 5))

15
reactant, positions in Å
C 1.10 0.45 1.79
C 0.85 -0.08 0.43
C 0.16 -1.19 0.01
C -1.31 -1.18 0.22
N -1.97 -0.35 -0.51
C -1.17 0.56 -1.28
O -1.60 1.63 -1.62
C 0.29 0.12 -1.64
O 1.20 0.68 -0.64
O 0.36 -1.23 -1.42
H 0.71 1.46 1.88
H 0.65 -0.20 2.53
H 2.18 0.48 1.97
H -1.85 -1.85 0.89
H 0.61 0.42 -2.63

15
transition state, 62 kcal/mol above the reactant
C 0.92 0.99 1.59
C 0.48 0.32 0.34
C 0.15 -1.14 0.19
C -1.31 -1.46 0.12
N -1.91 -0.74 -0.77
C -1.13 0.33 -1.21
O -0.91 1.11 -0.17
C 0.35 -0.09 -1.70
O 1.17 0.66 -0.83
O 0.49 -1.38 -1.15
H 0.87 2.07 1.46
H 0.27 0.69 2.41
H 1.94 0.69 1.82
H -1.83 -2.27 0.62
H 0.65 -0.04 -2.74

15
product, 60 kcal/mol relative to the reactant
C 0.94 1.00 1.57
C 0.39 0.41 0.33
C 0.12 -1.13 0.21
C -1.34 -1.47 0.10
N -1.92 -0.73 -0.80
C -1.12 0.33 -1.22
O -0.86 1.05 -0.07
C 0.34 -0.09 -1.69
O 1.15 0.68 -0.85
O 0.51 -1.39 -1.10
H 0.95 2.08 1.48
H 0.32 0.71 2.42
H 1.95 0.63 1.73
H -1.86 -2.28 0.58
H 0.63 -0.08 -2.73

Changing bonds at start, saddle and product (Å; atoms numbered as listed): C2-O7 3.62, 1.68, 1.47


C=C1CCC(Br)O1 → C=C(Br)CCC=O

14
reactant, positions in Å
C 1.85 1.37 -0.04
C 0.83 0.52 -0.00
C -0.65 0.77 -0.06
C -1.19 -0.60 -0.45
C -0.15 -1.51 0.18
Br -0.61 -1.84 2.08
O 1.06 -0.85 0.08
H 2.87 1.03 0.03
H 1.65 2.43 -0.14
H -1.02 1.05 0.93
H -0.90 1.56 -0.77
H -1.14 -0.74 -1.53
H -2.20 -0.81 -0.11
H -0.05 -2.51 -0.24

14
transition state, 61 kcal/mol above the reactant
C 1.70 1.28 0.59
C 0.64 0.49 0.47
C -0.68 0.69 -0.18
C -1.16 -0.68 -0.67
C 0.05 -1.53 -0.70
Br -0.08 -0.72 2.43
O 1.06 -1.10 -0.15
H 2.63 0.95 1.02
H 1.55 2.33 0.37
H -1.38 1.11 0.54
H -0.56 1.38 -1.03
H -1.65 -0.67 -1.64
H -1.84 -1.14 0.05
H 0.08 -2.52 -1.15

14
product, 7 kcal/mol relative to the reactant
C 1.56 1.03 1.09
C 0.28 0.68 1.08
C -0.64 0.69 -0.10
C -0.98 -0.71 -0.59
C 0.14 -1.37 -1.35
Br -0.52 0.05 2.69
O 1.13 -0.80 -1.72
H 2.17 0.99 1.98
H 2.02 1.36 0.17
H -1.55 1.22 0.17
H -0.14 1.24 -0.90
H -1.84 -0.69 -1.26
H -1.27 -1.36 0.24
H -0.00 -2.44 -1.57

Changing bonds at start, saddle and product (Å; atoms numbered as listed): C2-O7 1.39, 1.76, 3.28; C5-Br6 1.99, 3.23, 4.33; C2-Br6 3.46, 2.42, 1.91


CO[C@]1(F)C=NC=C[C@@H]1O → COC1(F)CN=CC=C1O ([1,5] hydrogen shift)

18
reactant, positions in Å
C 1.30 -0.38 -1.97
O 0.18 0.17 -1.28
C 0.42 0.53 0.02
F 1.29 1.62 0.05
C 1.05 -0.57 0.86
N 0.38 -1.47 1.45
C -1.04 -1.40 1.35
C -1.67 -0.27 1.01
C -0.88 0.95 0.68
O -1.66 1.81 -0.11
H 2.16 0.29 -1.91
H 1.57 -1.36 -1.57
H 0.99 -0.48 -3.00
H 2.14 -0.59 0.94
H -1.56 -2.30 1.63
H -2.75 -0.20 0.99
H -0.59 1.44 1.62
H -1.10 2.54 -0.40

18
transition state, 35 kcal/mol above the reactant
C -0.88 0.44 2.26
O -0.54 -0.52 1.27
C 0.46 -0.12 0.43
F 1.67 -0.12 1.12
C 0.35 1.19 -0.33
N -0.67 1.39 -1.17
C -1.14 0.28 -1.78
C -0.45 -0.91 -1.70
C 0.63 -0.97 -0.80
O 1.41 -2.08 -0.76
H -1.67 -0.00 2.85
H -1.25 1.36 1.79
H -0.03 0.67 2.89
H 0.84 2.06 0.09
H -1.97 0.41 -2.45
H -0.62 -1.72 -2.39
H 1.22 0.31 -1.17
H 2.01 -1.99 -0.01

18
product, -10 kcal/mol relative to the reactant
C -0.62 0.53 2.28
O -0.45 -0.45 1.26
C 0.48 -0.16 0.29
F 1.76 -0.23 0.86
C 0.36 1.20 -0.38
N -0.77 1.33 -1.28
C -1.07 0.27 -1.94
C -0.41 -1.03 -1.82
C 0.37 -1.24 -0.75
O 1.00 -2.40 -0.51
H -1.19 0.04 3.06
H -1.16 1.39 1.91
H 0.35 0.84 2.69
H 0.32 1.99 0.37
H -1.87 0.35 -2.67
H -0.58 -1.80 -2.55
H 1.28 1.35 -0.95
H 1.56 -2.28 0.27

Changing bonds at start, saddle and product (Å; atoms numbered as listed): C9-H17 1.10, 1.45, 2.76; C5-H17 2.71, 1.50, 1.09